Calculated reactions (electronic energies, gas phase; relative to separate molecules; machine-learned potential)

Start: C=CC(C)/N=C/O

| product | barrier (kcal/mol) | kind |
|---|---|---|
| C=CC(C)NC=O | 35.5 ± 0.5 | [1,3] hydrogen shift |

* * *

Start: C[Si]1(S)CN=C(Cl)SC1

| product | barrier (kcal/mol) | kind |
|---|---|---|
| C[Si]1([S-])C[NH+]=C(Cl)SC1 | 24.7 ± 0.6 | [1,4] hydrogen shift |
| C.S=[Si]1CN=C(Cl)SC1 | 54.0 ± 0.6 | loss of methane |
| CS/C(Cl)=N\C[Si](C)=S | 55.1 ± 0.7 |  |
| C/N=C(/Cl)SC[Si](C)=S | 55.3 ± 0.6 |  |
| C[S+]1C(Cl)=NC[Si]1(C)[S-] | 57.4 ± 0.6 |  |
| C=NC(=S)Cl.C=[Si](C)S | 68.5 ± 0.6 | retro-[4+2] cycloaddition |
| C[Si](S)(C=S)C/N=C/Cl | 82.0 ± 2.1 |  |
| C[Si](C)(S)/C=N\C(=S)Cl | 83.3 ± 0.7 |  |

* * *

Start: C#CCCl.C=C/C=C/OC

| product | barrier (kcal/mol) | kind |
|---|---|---|
| COC1C=CCC=C1CCl | 22.3 ± 0.7 | [4+2] cycloaddition |
| COC1C=CCC(CCl)=C1 | 22.4 ± 0.7 | [4+2] cycloaddition |
| CO/C=C/C(C)C=C=CCl | 38.6 ± 0.7 | addition |

* * *

Start: CS.Nc1ccc(CCl)cc1

| product | barrier (kcal/mol) | kind |
|---|---|---|
| CS[C@@]1(N)C=C[C@H](CCl)C=C1 | 42.5 ± 0.8 | addition |
| CSC1CC(CCl)=CC=C1N | 54.6 ± 0.8 | addition |
| CSC1(CCl)C=CC(N)=CC1 | 57.4 ± 0.8 | addition |

* * *

Start: CBC.NCCl

| product | barrier (kcal/mol) | kind |
|---|---|---|
| CB(C)Cl.CN | 14.9 ± 0.4 |  |

* * *

Start: COC1=C[C@H](C)[C@@H]1ON

| product | barrier (kcal/mol) | kind |
|---|---|---|
| C/C=C\C(=C\ON)OC | 33.5 ± 0.6 | ring opening |
| COC1=CC(C)C1.N=O | 53.4 ± 0.6 |  |

* * *

Start: C=COC.ClCc1ccccc1

| product | barrier (kcal/mol) | kind |
|---|---|---|
| CO[C@H]1C[C@H]2C=C[C@@H]1C=C2CCl | 37.7 ± 0.8 | [4+2] cycloaddition |
| CO[C@H]1C[C@@]2(CCl)C=C[C@@H]1C=C2 | 38.5 ± 0.8 | [4+2] cycloaddition |
| CO[C@H]1C[C@@H]2C=C[C@@]1(CCl)C=C2 | 39.8 ± 0.8 | [4+2] cycloaddition |
| CO[C@H](C)[C@@H]1C=CC=C/C1=C/Cl | 45.8 ± 0.8 | addition |
| CO[C@H](C)[C@@H]1C=CC=C/C1=C\Cl | 46.9 ± 0.8 | addition |
| C=C(OC)C1(CCl)C=CCC=C1 | 65.3 ± 0.9 | addition |
| C=C(OC)C1C=CCC(CCl)=C1 | 67.5 ± 0.9 | addition |
| C=COCC1C=CCC=C1CCl | 74.9 ± 0.9 | addition |

* * *

Start: N#Cc1ccc(CCl)cc1.c1ccoc1

| product | barrier (kcal/mol) | kind |
|---|---|---|
| N#CC1=C[C@H]2C(CCl)=C[C@@H]1[C@@H]1OC=C[C@@H]12 | 37.2 ± 1.1 | [4+2] cycloaddition |
| N#C[C@@]12C=C[C@@](CCl)(C=C1)[C@H]1C=CO[C@H]12 | 41.6 ± 1.1 | [4+2] cycloaddition |
| N#C[C@@]1(c2ccco2)C=C[C@@H](CCl)C=C1 | 61.2 ± 1.1 | addition |
| ClCC1=C[C@H]2C(=C=N[C@H]3OC=C[C@H]32)C=C1 | 63.0 ± 1.1 | [4+2] cycloaddition |